Easiest reactions found, calculated (gas phase, electronic energies; relative to the pair in contact; products in contact; closed-shell steps only; ±0.7 kcal/mol)

C=[N+]([O-])[O-].NC(=O)/C=C\CCl
- N/C([O-])=C/C(CCl)C[N+](=O)[O-]: Ea = 17 kcal/mol; energy change -2 kcal/mol
- C=CC(O[N+](=C)[O-])C(N)=O.[Cl-]: Ea = 28 kcal/mol; energy change -3 kcal/mol

---

C=[N+]([O-])[O-].O=C/C=C/c1ccc(F)cc1
- C=[N+]([O-])OC1(F)C=CC(=C/C=C/[O-])C=C1: Ea = 15 kcal/mol; energy change 12 kcal/mol

---

C=C[O-].C[Si](C)(C)CC#N
- C=CO.C[Si](C)(C)[CH-]C#N: Ea = 10 kcal/mol; energy change 7 kcal/mol
- CC=O.C[Si](C)(C)[CH-]C#N: Ea = 19 kcal/mol; energy change 3 kcal/mol

---

C=C[O-].CS(=O)(=O)CC#N
- C=CO.CS(=O)([O-])=CC#N: Ea = 1 kcal/mol; energy change -6 kcal/mol
- C=CO.C=S(=O)([O-])CC#N: Ea = 9 kcal/mol; energy change 8 kcal/mol
- CC=O.CS(=O)([O-])=CC#N: Ea = 11 kcal/mol; energy change -9 kcal/mol
- C=COC#N.C=S(C)(=O)[O-]: Ea = 52 kcal/mol; energy change 43 kcal/mol

---

C=C[O-].N#CCC(F)F
- C=CO.N#C[CH-]C(F)F: Ea = 4 kcal/mol; energy change 0 kcal/mol
- CC=O.N#C[CH-]C(F)F: Ea = 14 kcal/mol; energy change -3 kcal/mol
- C=COC(F)[CH-]C#N.F: Ea = 29 kcal/mol; energy change -2 kcal/mol
- FC(F)/C=C1/[N-]CCO1: Ea = 67 kcal/mol; energy change 2 kcal/mol
- C=COCC(F)F.[C-]#N: Ea = 81 kcal/mol; energy change 16 kcal/mol

---

C=C[O-].CC#CCC#N
- C=CO.CC#C[CH-]C#N: Ea = 4 kcal/mol; energy change 0 kcal/mol
- C=CO/C(=[C-]\C)CC#N: Ea = 21 kcal/mol; energy change 20 kcal/mol
- CC=O.[CH2-]C#CCC#N: Ea = 26 kcal/mol; energy change 14 kcal/mol

---

CC(=O)[O-].N#CCC(=O)O
- CC(=O)O.N#C/C=C(\[O-])O: Ea = 3 kcal/mol; energy change -1 kcal/mol
- CC(=O)OCC(=O)O.[C-]#N: Ea = 44 kcal/mol; energy change 25 kcal/mol
- CC(=O)O.N#CCC(=O)[O-]: Ea = 60 kcal/mol; energy change -20 kcal/mol

---

CC#[O+].CC(C)(C)CC#N
- C/C=[O+]/C(C)(C)C(C)C#N: Ea = 61 kcal/mol; energy change 5 kcal/mol
- C/C(CC(C)(C)C)=N\C#[O+]: Ea = 88 kcal/mol; energy change 0 kcal/mol

---

CC#[O+].N#CCCF
- CC(=[OH+])N=C=CCF: Ea = 42 kcal/mol; energy change 15 kcal/mol
- CC(=[OH+])/N=C1/CC1F: Ea = 61 kcal/mol; energy change 29 kcal/mol
- CC(=O)/N=C/C[CH+]F: Ea = 68 kcal/mol; energy change 43 kcal/mol
- CC(=O)[NH+]=C=CCF: Ea = 96 kcal/mol; energy change 16 kcal/mol
- CC(=O)/[NH+]=C1\CC1F: Ea = 100 kcal/mol; energy change 23 kcal/mol

---

CC#[O+].N#CCO
- CC(=[OH+])N=C=CO: Ea = 41 kcal/mol; energy change 13 kcal/mol
- CC(=[OH+])OCC#N: Ea = 43 kcal/mol; energy change -6 kcal/mol
- C=[OH+].CC(=O)C#N: Ea = 46 kcal/mol; energy change 15 kcal/mol
- C=C(O)[N+]#CCO: Ea = 86 kcal/mol; energy change 15 kcal/mol

---

CC#[O+].N#CCOC(F)(F)F
- CC(=O)F.N#CC[O+]=C(F)F: Ea = 29 kcal/mol; energy change 27 kcal/mol
- C=C=O.[NH+]#CCOC(F)(F)F: Ea = 34 kcal/mol; energy change 24 kcal/mol
- CC(=[OH+])N=C=COC(F)(F)F: Ea = 47 kcal/mol; energy change 20 kcal/mol
- C=C(O)[N+]#CCOC(F)(F)F: Ea = 90 kcal/mol; energy change 18 kcal/mol

---

CC#[O+].N#CCc1ccc(C(F)(F)F)cc1
- CC(=[OH+])N=C=Cc1ccc(C(F)(F)F)cc1: Ea = 38 kcal/mol; energy change 10 kcal/mol